Computed reactant, transition state and product (gas phase, electronic energies; machine-learned potential, ±0.5 kcal/mol)

C=C(F)C1=[PH]2OC12 → C=C(F)C(=P)C=O

11
reactant, positions in Å
C -0.1 -0.9 1.9
C -0.5 -0.8 0.6
F -1.3 -1.7 -0.0
C -0.1 0.2 -0.3
C -0.4 0.5 -1.6
O 0.3 1.6 -1.9
P 0.8 1.8 -0.3
H 0.5 -0.2 2.3
H -0.5 -1.8 2.4
H -1.0 -0.0 -2.4
H 2.1 1.3 -0.5

11
transition state, 26.5 kcal/mol above the reactant
C -0.2 -0.9 1.9
C -0.6 -0.7 0.6
F -1.6 -1.4 0.1
C -0.0 0.2 -0.3
C -0.1 0.3 -1.7
O 0.2 1.5 -2.1
P 0.8 1.7 0.0
H 0.7 -0.4 2.3
H -0.8 -1.6 2.5
H -0.4 -0.5 -2.4
H 1.9 1.6 -0.8

11
product, 1.1 kcal/mol relative to the reactant
C -0.1 -1.1 1.8
C -0.6 -0.6 0.6
F -1.7 -1.0 0.1
C 0.1 0.5 -0.2
C -0.0 0.2 -1.7
O 0.4 1.0 -2.5
P 0.9 1.8 0.5
H 0.8 -0.7 2.2
H -0.7 -1.8 2.3
H -0.5 -0.7 -2.0
H 1.3 2.3 -0.8

Bond lengths, start to saddle to product (Å; atoms in order): C5-P7 2.21, 2.42, 2.80; O6-P7 1.71, 2.28, 3.14